Lowest calculated barriers found (electronic energies, gas phase; reactants and products apart; machine-learned potential, ±1.2 kJ/mol)

reaction, reaction energy, barrier (kJ/mol)
CC(=O)O.CC=O >> CC(=O)OC(C)O  -58  31
CC(=O)O.CC=O >> C=C(O)OC(C)O  63  155
CC(=O)O.CC=O >> CC(=O)C(C)=O.O  30  312
CC(=O)O.CC=O >> CC(=O)CC(=O)O.[H][H]  39  357
N.O=CCS >> NC(O)CS  -55  113
N.O=CCS >> CS.NC=O  -45  278